Calculated start, saddle point and product (gas phase, no zero-point energy; from a machine-learned potential, ±0.8 kcal/mol)

C[Si](C)(C)COC(=O)OCC#N → C[Si]1(C)COC(O)(OCC#N)C1

Reactant (Å):
C -0.91 0.41 -1.30
O -1.17 1.18 -0.09
C -1.66 0.49 0.92
O -1.98 -0.67 0.94
O -1.76 1.32 1.98
C -2.21 0.68 3.16
Si 0.88 -0.21 -1.32
C 1.24 -1.12 0.27
C 1.05 -1.33 -2.80
C 1.99 1.28 -1.48
C -1.14 -0.13 3.77
N -0.30 -0.75 4.25
H -1.11 1.10 -2.11
H -1.63 -0.41 -1.36
H -2.47 1.48 3.85
H -3.07 0.06 2.96
H 2.26 -1.51 0.26
H 1.15 -0.47 1.14
H 0.56 -1.96 0.41
H 0.40 -2.20 -2.71
H 2.08 -1.69 -2.89
H 0.80 -0.81 -3.73
H 1.83 1.97 -0.65
H 3.05 0.99 -1.46
H 1.81 1.82 -2.41

Transition state (Å), 83.1 kcal/mol above it:
C -0.99 0.74 -1.42
O -1.32 1.23 -0.08
C -1.36 0.34 0.85
O -1.83 -0.88 0.68
O -1.41 0.91 2.04
C -1.67 0.04 3.14
Si 0.79 0.04 -1.27
C 0.74 -0.55 0.45
C 0.95 -1.32 -2.55
C 1.96 1.45 -1.65
C -0.46 -0.67 3.58
N 0.46 -1.23 3.98
H -1.12 1.62 -2.05
H -1.74 -0.01 -1.70
H -2.01 0.69 3.94
H -2.44 -0.68 2.89
H 1.10 -1.57 0.61
H 1.22 0.10 1.19
H -0.75 -1.14 0.56
H 0.27 -2.14 -2.32
H 1.96 -1.73 -2.56
H 0.73 -0.96 -3.55
H 1.80 2.27 -0.96
H 3.00 1.13 -1.55
H 1.81 1.83 -2.67

Product (Å), at +16.9 kcal/mol:
C -1.10 0.96 -1.36
O -1.51 1.08 0.01
C -0.89 0.14 0.81
O -1.46 -1.11 0.52
O -1.22 0.56 2.13
C -1.63 -0.42 3.03
Si 0.71 0.37 -1.30
C 0.62 0.14 0.57
C 0.97 -1.21 -2.25
C 1.93 1.67 -1.81
C -0.59 -1.45 3.26
N 0.23 -2.25 3.36
H -1.24 1.94 -1.81
H -1.75 0.26 -1.88
H -1.83 0.09 3.97
H -2.53 -0.93 2.70
H 1.09 -0.75 0.98
H 1.03 1.01 1.08
H -0.82 -1.80 0.73
H 0.23 -1.96 -1.97
H 1.96 -1.63 -2.06
H 0.88 -1.04 -3.32
H 1.75 2.61 -1.29
H 2.96 1.36 -1.60
H 1.87 1.87 -2.89

Bond lengths, start to saddle to product (Å; atoms in order): C8–H19 1.09, 1.61, 2.42; C3–C8 3.38, 2.32, 1.53; O4–H19 2.89, 1.12, 0.96